Calculated reactions, lowest barriers found (electronic energies, gas phase; relative to separate molecules; ±0.8 kcal/mol)

product, barrier, reaction energy (kcal/mol)

**B/C=C(/C)F.CNC(S)CO**
BC[C@](C)(F)N(C)[C@@H](S)CO	29.6	-16.0  (addition)
BC[C@](C)(F)S[C@H](CO)NC	43.9	-16.3  (addition)